Calculated barriers (electronic energies, gas phase; closed-shell steps only; ±0.8 kcal/mol)

From FC(Br)CCc1ccccc1

| product | barrier (kcal/mol) | kind |
|---|---|---|
| Br.F/C=C/Cc1ccccc1 | 55.8 | loss of hydrogen bromide |
| Br/C=C\Cc1ccccc1.F | 68.0 | loss of hydrogen fluoride |
| Br/C=C/Cc1ccccc1.F | 69.1 | loss of hydrogen fluoride |
| FC(Br)CCC1=C=CC=CC1 | 109.1 | [1,5] hydrogen shift |